Isomers by computed energy, kcal/mol (electronic energies, gas phase; best shapes found)

| isomer | energy |
|---|---|
| F[C@@]12OCN[C@]1(Cl)NCS2 | 0.0 |
| NCOC1=NCSC1(F)Cl | 3.8 ± 0.7 |
| F[C@@]1(Cl)SCN[C@]12NCO2 | 22.9 ± 0.7 |

---

| isomer | energy |
|---|---|
| CCC(OC=O)C(=O)O | 0.0 |
| CCC(O)C(=O)OC=O | 12.9 ± 0.4 |
| CCC(OC=O)=C(O)O | 24.9 ± 0.4 |

---

| isomer | energy |
|---|---|
| C/C(=N\C(C)C)C(C)C | 0.0 |
| C=C(NC(C)C)C(C)C | 4.2 ± 0.6 |
| CC(C)=C(C)NC(C)C | 5.2 ± 0.6 |

---

| isomer | energy |
|---|---|
| C[C@H]1NC[C@@H]2CNC[C@@]21C | 0.0 |
| C=C[C@@]1(C)CNC[C@H]1CN | 17.4 ± 0.7 |
| C=C[C@H](C)[C@H](CN)CN=C | 30.4 ± 0.7 |

---

| isomer | energy |
|---|---|
| NC1=C[SiH2]C=C(Br)C1(N)C=O | 0.0 |
| N=C1C[SiH2]C=C(Br)C1(N)C=O | 2.3 ± 0.8 |
| N=C1[C@@H]2[SiH2]C=C(Br)[C@@]1(N)[C@@H]2O | 12.9 ± 0.8 |
| NC1=C[SiH2]C[C@@]2(Br)N[C@@]12C=O | 13.5 ± 0.8 |

---

| isomer | energy |
|---|---|
| O=C1OC2=NNC=C12 | 0.0 |
| O=C1OC2=NN=CC12 | 15.4 ± 0.6 |
| O=C1OC2=C1CN=N2 | 30.0 ± 0.6 |

---

| isomer | energy |
|---|---|
| OC1CCC(F)=C1Cl | 0.0 |
| CC/C(C=O)=C(\F)Cl | 6.0 ± 0.6 |
| O=CCC/C=C(\F)Cl | 9.6 ± 0.6 |
| OC1CC/C1=C(\F)Cl | 24.3 ± 0.6 |
| F[C@@H](Cl)[C@]12CC[C@H]1O2 | 34.2 ± 0.6 |

---

| isomer | energy |
|---|---|
| C=C1CC2CN1CNC2=S | 0.0 |
| C=C1CSC2=CCN1CN2 | 44.4 ± 0.7 |
| CC1=[N+]2CN=C([S-])C(C1)C2 | 45.4 ± 0.7 |

---

| isomer | energy |
|---|---|
| C=CS[C@@]1(C)N[C@H](C)OS1 | 0.0 |
| C=CSC(C)(/N=C/C)SO | 9.2 ± 0.7 |
| C=CNC(C)(SO)SC=C | 14.5 ± 0.7 |

---

| isomer | energy |
|---|---|
| N#C/C(S)=C\N | 0.0 |
| N#CC(=S)CN | 10.0 ± 0.4 |
| N=C1NCC1=S | 22.4 ± 0.4 |
| [C-]#[N+]C(=S)CN | 30.1 ± 0.4 |
| [CH2-][NH2+]C(=S)C#N | 84.6 ± 2.1 |